Easiest reactions found, calculated (gas phase, no zero-point energy; products apart; ±0.6 kcal/mol)

# C[C@H]1CNC(=O)[C@@H](O)N1
→ CC(N)CNC(=O)C=O: Ea = 42.3 kcal/mol, energy change 6.9 kcal/mol
→ C[C@H]1CN[C@@]2(O)O[C@H]2N1: Ea = 45.5 kcal/mol, energy change 30.3 kcal/mol
→ C[C@H]1CN=C(O)[C@@H](O)N1: Ea = 47.3 kcal/mol, energy change 12.4 kcal/mol  ([1,3] hydrogen shift)
→ CC1CNC(=O)C=N1.O: Ea = 67.3 kcal/mol, energy change 11.1 kcal/mol  (loss of water)
→ C[C@H]1[CH-]NC(=O)[C@@H](O)[NH2+]1: Ea = 73.8 kcal/mol, energy change 65.0 kcal/mol  (hydrogen shift)
→ CC1CNC(O)=C(O)N1: Ea = 77.1 kcal/mol, energy change 22.9 kcal/mol  ([1,3] hydrogen shift)
→ C=C(C)NC(O)C(=N)O: Ea = 80.1 kcal/mol, energy change 19.0 kcal/mol